Isomers by computed energy, kJ/mol (gas phase, electronic energies; best shapes found; from a machine-learned potential)

isomer,energy
CCC1CP1OC,0
COP(C)C1CC1,10 ± 2
C=C(CC)POC,16 ± 2
C/C=C\CPOC,20 ± 2

isomer,energy
C#CCCN(C)/C=C/S(C)(=O)=O,0
C#CCCN(C)/C=C/S(=C)(=O)O,205 ± 4
C#CCCN(C)C=C=S(C)(=O)O,215 ± 4

isomer,energy
CN(CC#N)C(F)Cl,0
CN(C)C(F)(Cl)C#N,35 ± 2
CN1CC(=N)C1(F)Cl,67 ± 2
CN1C[C]NC1(F)Cl,123 ± 2

isomer,energy
CC(S)C(C)(C)Cl,0
CC(Cl)C(C)(C)S,2 ± 2
CC(C)C(C)(S)Cl,14 ± 2

isomer,energy
CN1C=C([O-])[NH+]=C=C1CO,0
CN1C=C(O)C1(C#N)CO,22 ± 3
C[n+]1cc(O)ncc1C[O-],38 ± 3
CN1C=C(O)N=C=C1CO,56 ± 3
CN1CC(=O)N=C=C1CO,63 ± 3
CN1CC(O)=N[C]C12CO2,225 ± 3

isomer,energy
CC(=O)/C=C/N(C)CN(C)C,0
CN(C)CN(C)/C=C/CC=O,63 ± 3
CN(C)CN(C)/C=C/C1CO1,146 ± 3

isomer,energy
CO[C@@H](C)C1=CO[C@@H](C)C1,0
CO[C@@H](C)C1=C[C@H](C)OC1,15 ± 2
CO[C@@H](C)[C@]12CO[C@H](C1)C2,79 ± 2
CO[C@@H](C)[C@@]1(CO)C=CC1,105 ± 2
CO[C@@H](C)[C@]1(C)C[C]OC1,179 ± 2

isomer,energy
C=CCC(Cl)/C=N/C,0
C=CCC(Cl)/C=N\C,16 ± 2
C=CCN(C)/C=C/Cl,44 ± 2

isomer,energy
CC/C=C/N(C)CC(F)(F)F,0
CC/C=C/N(C)C(F)(F)CF,36 ± 3
CC/[C-]=C/[NH+](C)CC(F)(F)F,293 ± 3

isomer,energy
CN1C[C@@H]2CCC[C@@H](S)[C@H]21,0
CN(CC1CCC1)C1CS1,54 ± 3
CN(/C=C\S)CC1CCC1,69 ± 3
C[SH+]/C=C\[N-]CC1CCC1,198 ± 3